Reactions found by calculation (gas phase, electronic energies; reactants and products apart; closed-shell steps only)

CCC(C)(F)/C(=C/[PH:1][CH3:2])[NH:3]C>>CCC(C)(F)/C(C=[PH:1])=[N:3]\C.[CH4:2]
broken P1–C2, N3–H4; formed C2–H4
Ea = 58.3 ± 0.8 kcal/mol, ΔE 25.7 ± 0.8 kcal/mol

CCC(C)(F)/C(=C/[PH:1]C)[NH:2][CH3:3]>>CCC(C)(F)C(/C=[P:1]\C)=[NH:2].[CH4:3]
broken P1–H4, N2–C3; formed C3–H4
Ea = 79.2 ± 2.1 kcal/mol, ΔE 8.9 ± 0.8 kcal/mol

---

C[C@@H]1/C(=C/[SiH3])N[C@H:2]([OH:3])[O:1]1>>CC(/C(=C/[SiH3])N[CH:2]=[O:3])[OH:1]
broken O1–C2, O3–H4; formed O1–H4
Ea = 45.5 ± 0.6 kcal/mol, ΔE -3.0 ± 0.6 kcal/mol

C[C@H]1O[C@@H:1]([OH:2])[NH:3]/C1=C\[SiH3]>>CC(O[CH:1]=[O:2])/C(=C/[SiH3])[NH2:3]
broken C1–N3, O2–H4; formed N3–H4
Ea = 47.9 ± 0.6 kcal/mol, ΔE -3.5 ± 0.6 kcal/mol

C[C@H]1O[C@@H:1]([OH:2])[NH:3]/C1=C\[SiH3]>>CC1O[CH:1]=[N:3]/C1=C\[SiH3].[OH2:2]
broken C1–O2, N3–H4; formed O2–H4
Ea = 50.2 ± 0.7 kcal/mol, ΔE 8.0 ± 0.6 kcal/mol

C[C@H]1O[C@@H](O)[NH:1]/C1=[CH:2]\[SiH3]>>C[C@H]1O[C@@H](O)[N:1]=C1[CH2:2][SiH3]
broken N1–H3; formed C2–H3
Ea = 62.4 ± 0.6 kcal/mol, ΔE -3.8 ± 0.6 kcal/mol

C[C@@H]1/C(=C/[SiH3])[NH:3][C@H:2](O)[O:1]1>>CC(C(=C/[SiH3])/[N:3]=[CH:2]\O)[OH:1]
broken O1–C2, N3–H4; formed O1–H4
Ea = 63.8 ± 0.6 kcal/mol, ΔE 7.9 ± 0.6 kcal/mol

C[C@@H]1/C(=C/[SiH3])[NH:3][C@H:2](O)[O:1]1>>CC(C(=C/[SiH3])/[N:3]=[CH:2]/O)[OH:1]
broken O1–C2, N3–H4; formed O1–H4
Ea = 70.4 ± 0.6 kcal/mol, ΔE 8.6 ± 0.6 kcal/mol

---

C=C1NC[C:3]1=[NH:4].O/C([SH:1])=[C:2](/F)Cl>>C=C1NC[C@@:3]1([C@@:2](F)(Cl)C(O)=[S:1])[NH2:4]
broken S1–H5; formed C2–C3, H5–N4
Ea = 2.9 ± 0.8 kcal/mol, ΔE -37.5 ± 0.8 kcal/mol

N=C1CNC1=[CH2:2].O/C(S)=[C:1](/F)Cl>>[NH-]C1=C([CH2:2][C:1](F)(Cl)C(O)=[SH+])NC1
formed C1–C2
Ea = 21.8 ± 2.2 kcal/mol, ΔE 8.9 ± 2.2 kcal/mol

F/C(Cl)=C(\S)[OH:1].N=C1CN[C:3]1=[CH2:2]>>N=C1CN[C:3]1([O:1]/C(S)=C(/F)Cl)[CH3:2]
broken O1–H4; formed O1–C3, H4–C2
Ea = 23.1 ± 0.9 kcal/mol, ΔE -18.3 ± 0.8 kcal/mol

C1NC(=[CH2:3])C1=[NH:4].O/[C:1](S)=[C:2](/F)Cl>>O[C@@:1]1(S)[C@@:2](F)(Cl)[NH:4]C2=C(NC2)[CH2:3]1
formed C1–C3, C2–N4
Ea = 36.0 ± 0.8 kcal/mol, ΔE -35.5 ± 0.8 kcal/mol

---

C=CC(P)[C:1]#[N:2].CC(C)[NH:3]C=[S:4]>>C=CC(P)[C:1](=[NH:2])[S:4]/C=[N:3]/C(C)C
broken N3–H5; formed C1–S4, N2–H5
Ea = 20.6 ± 0.8 kcal/mol, ΔE 2.0 ± 0.8 kcal/mol

CC(C)N[CH:3]=[S:4].N#C[CH:2](P)C=[CH2:1]>>CC(C)N[CH2:3][S:4][CH2:1]/C=[C:2](/P)C#N
broken C2–H5; formed C1–S4, H5–C3
Ea = 36.2 ± 0.8 kcal/mol, ΔE -6.0 ± 0.8 kcal/mol